Isomers, calculated energies in kcal/mol (gas phase, no zero-point energy; best shapes found)

isomer,energy
C/C=C1\CCC1(Br)C=O,0.0
CC#CCCC(Br)C=O,8.0 ± 0.6
CC#CCC/C(Br)=C\O,15.5 ± 0.6

isomer,energy
CCC(=N)NC(=O)F,0.0
CC/C(N)=N\C(=O)F,1.2 ± 0.6
CCC(N)(F)N=C=O,5.8 ± 0.6
C/C=C(N)\N=C(/O)F,23.6 ± 0.6
C/C=C(N)/N=C(\O)F,24.7 ± 0.6

isomer,energy
CC1CC=C(C2CC2)CC1,0.0
C1=C(C2CC2)CCCCC1,5.6 ± 0.4
C=CCC/C(C=C)=C/CC,15.6 ± 0.4
C=CCCC(C=C)/C=C/C,18.8 ± 0.4
C=CCCC(C=C)C1CC1,26.0 ± 0.4

isomer,energy
COP(=O)(OC)O[C@H]1C[C@@H](SC)CO1,0.0
COP(=O)(OC)OCCC(C=O)SC,3.5 ± 1.0
COP(=O)(OC)O/C=C\C(CO)SC,17.8 ± 1.0
COP(=O)(OC)O/C=C/C(CO)SC,17.9 ± 1.0
COP1(O)(O[C@H]2C[C@@H](SC)CO2)CO1,49.0 ± 1.0

isomer,energy
COP(=O)(OC)OC1CCCO1,0.0
COP1(O)(OC)OC2CC1CO2,35.2 ± 0.8
COP1(O)(OC2CCCO2)CO1,45.5 ± 0.8

isomer,energy
CC(=N)C#C[C@H]1NCO[C@H]1C,0.0
CC(N)=C=C=C1NCOC1C,5.2 ± 0.8
C=CC(=C=C=C(C)N)NCO,8.5 ± 0.8
C=NC(=C=C=C(C)N)C(C)O,11.0 ± 0.8
CC(=[NH2+])C=C=C1[N-]COC1C,14.8 ± 0.8
C[C@H](N)C#C[C@]12C[C@H]1OCN2,18.5 ± 0.8
CC([NH-])=C=CC1=[NH+]COC1C,24.1 ± 0.8

isomer,energy
C=CC(CO)C(=C=O)C#N,0.0
C=C1C(=N)C(=C=O)C1CO,14.7 ± 0.7
C=C1C(=N)C2=C(O)OCC12,20.4 ± 0.7
C=C1[C]NC(=C=O)C1CO,38.6 ± 0.7

isomer,energy
C[C@H]1C[C@@H]2CC[C@H]1[C@H]2N,0.0
CC1CC=C(CN)CC1,6.4 ± 0.6
C[C@H]1CC=CC[C@@H]1CN,9.0 ± 0.6
C=C1[C@H](CN)CC[C@@H]1C,12.4 ± 0.6
NCC1CC=CCCC1,14.4 ± 0.6
C=CCCC(C=C)CN,33.4 ± 0.6

isomer,energy
N[C@H]1CO[C@@H](P(=O)(O)O)C1,0.0
OP1(O)(O)NC2COC1C2,25.3 ± 0.7
NC1COC(P(=O)([O-])[OH2+])C1,34.8 ± 0.7
NC1CC2OC1P2(O)(O)O,49.4 ± 0.7
[NH3+][C@@H]1[CH-][C@H](P(=O)(O)O)OC1,51.0 ± 0.7
NC1COC(=P(O)(O)O)C1,51.4 ± 0.7
NC1COC2C1P2(O)(O)O,61.3 ± 0.7

isomer,energy
C=CCC(=N)Cl,0.0
CC1CN=C1Cl,9.3 ± 0.4
ClCC1=CCN1,21.6 ± 0.4
Cl[C@]12C[C@H]1CN2,29.7 ± 0.4
NCC1C=C1Cl,45.3 ± 0.4